Loss of methane, calculated barrier (gas phase, no zero-point energy; closed-shell steps only; machine-learned potential, ±0.6 kcal/mol)

barrier in kcal/mol
CC/C([SiH3])=C(/C)NN=S>>C.C=C([SiH3])/C(C)=N/N=S  73
CCC(=CC(C)C)CC>>C.C=C(C=C(C)C)CC  85
C=C(Br)N/C(=C(\N)Cl)C(C)O>>C.C=C(Br)N/C(C=O)=C(\N)Cl  85
CC(S)(Cl)OCCl>>C.S=C(Cl)OCCl  88
C=C(O)C(C)(CC)COC>>C.C=C(O)C(C)(C=O)CC  105
C[C@@]1(Br)NC[C@H]2C(=O)[C@]21F>>C.O=C1[C@@H]2CN=C(Br)[C@]12F  109